Calculated reaction energies (gas phase, no zero-point energy; relative to separate molecules; machine-learned potential)

**C=C/C=C/SC.C=CC=C**

| product | reaction energy (eV) |
|---|---|
| CS/C=C/C1CC=CCC1 | -1.65 ± 0.03 |
| C=C[C@@H]1CCC=C[C@H]1SC | -1.57 ± 0.03 |
| C=C[C@@H]1CC=CC[C@H]1SC | -1.61 ± 0.03 |
| C=C[C@@H]1CC=C[C@@H](SC)C1 | -1.64 ± 0.03 |

---

**C=C/C=C/OC.C=C/C=C\SC**

| product | reaction energy (eV) |
|---|---|
| CO[C@@H]1C=CCC[C@H]1/C=C\SC | -1.54 ± 0.04 |

---

**C=C/C=C/CN.C=C/C=C/OC**

| product | reaction energy (eV) |
|---|---|
| C=C[C@@H]1[C@@H](CN)CC=C[C@H]1OC | -1.49 ± 0.04 |

---

**C=C/C=C/OC.C=C/C=C/OC**

| product | reaction energy (eV) |
|---|---|
| CO/C=C/[C@@H]1CC=C[C@@H](OC)C1 | -1.49 ± 0.02 |

---

**C=C/C=C/CN.C=CC(=C)OC**

| product | reaction energy (eV) |
|---|---|
| COC1=CCCC(/C=C/CN)C1 | -1.73 ± 0.04 |
| C=C[C@@]1(OC)CC=C[C@H](CN)C1 | -1.51 ± 0.04 |
| C=C[C@@]1(OC)CCC=C[C@@H]1CN | -1.44 ± 0.04 |
| C=C[C@H](/C=C\N)C[C@H](C=C)OC | -0.74 ± 0.04 |

---

**C=C/C=C/O.C=CC(=C)OC**

| product | reaction energy (eV) |
|---|---|
| C=C[C@@H](C=O)[C@@H](C)C(=C)OC | -1.12 ± 0.02 |
| COC1=CCCC(/C=C/O)C1 | -1.73 ± 0.02 |
| C=C[C@@H](C=O)C[C@H](C=C)OC | -0.81 ± 0.02 |

---

**C=C/C=C/CCO.C=CC(=C)OC**

| product | reaction energy (eV) |
|---|---|
| C=C(OC)[C@@H]1CC=C[C@H](CCO)C1 | -1.70 ± 0.02 |
| C=C/C(=C/CCO)C/C=C(\C)OC | -0.77 ± 0.02 |

---

**C=C/C=C\O.C=CC(=C)OC**

| product | reaction energy (eV) |
|---|---|
| C=C(OC)[C@@H]1CCC=C[C@@H]1O | -1.70 ± 0.02 |
| CO/C(C)=C\CC/C=C/C=O | -1.26 ± 0.02 |
| C=C(OC)[C@@H]1CC=C[C@@H](O)C1 | -1.70 ± 0.02 |
| C=C[C@@H](C=O)[C@H](C)C(=C)OC | -1.15 ± 0.02 |
| C=CC(C=O)CCC(=C)OC | -1.12 ± 0.02 |

---

**C=C/C=C/c1ccco1.C=CN(C)C**

| product | reaction energy (eV) |
|---|---|
| C=C[C@@H]1C=C2OC=C[C@@H]2[C@@H](N(C)C)C1 | -0.55 ± 0.04 |
| C=C=C[C@@H](c1ccco1)[C@H](C)N(C)C | 0.00 ± 0.04 |

---

**C=CC=C.C=CN(C)C**

| product | reaction energy (eV) |
|---|---|
| CN(C)C1CC=CCC1 | -1.62 ± 0.03 |
| C=CN(C)CC/C=C\C | -0.97 ± 0.03 |
| C=CCCC(=C)N(C)C | -0.91 ± 0.03 |

---

**C=C/C=C/O.C=CN(C)C**

| product | reaction energy (eV) |
|---|---|
| C=C/C=C/OC(C)N(C)C | -0.73 ± 0.03 |
| CN(C)[C@@H]1CCC=C[C@@H]1O | -1.56 ± 0.03 |
| C=CC(C=O)CCN(C)C | -1.04 ± 0.03 |
| CC(CC=C=CO)N(C)C | -0.07 ± 0.03 |

---

**C=C/C=C/CF.C=CN(C)C**

| product | reaction energy (eV) |
|---|---|
| CN(C)[C@@H]1CCC=C[C@H]1CF | -1.31 ± 0.03 |